[4+2] cycloaddition, calculated reaction energy (gas phase, electronic energies; relative to the pair in contact; from a machine-learned potential, ±0.9 kcal/mol)

reaction energy in kcal/mol
C=[O+]C.OCCc1ccccn1 | C[O+]1C[C@]2(CCO)C=C[C@H]1C=N2 | 14.7
COc1ccccn1.[CH2-]C#N | C=C1[N-][C@]2(OC)C=C[C@H]1C=N2 | 17.8
FC(F)c1ccccn1.[CH2-]C#N | C=C1[N-][C@H]2C=C[C@]1(C(F)F)N=C2 | 25.2
NC(=O)c1ccccn1.O=[N+]=O | NC(=O)[C@]12C=C[C@H](C=N1)O[N+]2=O | 16.6
CC#[O+].OB(O)c1ccccn1 | CC1=[O+][C@H]2C=C[C@]1(B(O)O)N=C2 | 12.2
NCc1ccccn1.O=[N+]=O | NC[C@]12C=C[C@H](C=N1)O[N+]2=O | -8.5